Lowest calculated barriers found (electronic energies, gas phase; products apart)

COC1=CN=C(C)CC1
1. COC1=CCC(C)N=C1; barrier 49.7 ± 0.6 kcal/mol, energy change +4.5 ± 0.6 kcal/mol  ([1,5] hydrogen shift)
2. COC1C=NC(C)=CC1; barrier 51.2 ± 0.6 kcal/mol, energy change +7.3 ± 0.6 kcal/mol  ([1,5] hydrogen shift)
3. CC1=NC(C)C(=O)CC1; barrier 59.5 ± 2.1 kcal/mol, energy change -19.1 ± 0.6 kcal/mol  ([1,3] shift of a group)
4. C=C1CCC(OC)=CN1; barrier 67.5 ± 0.6 kcal/mol, energy change +6.7 ± 0.7 kcal/mol  ([1,3] hydrogen shift)
5. CO[C@H]1C=N[C@@]2(C)C[C@@H]12; barrier 72.5 ± 0.6 kcal/mol, energy change +17.4 ± 0.7 kcal/mol
6. COC1=CN2CC2CC1; barrier 75.2 ± 2.1 kcal/mol, energy change +24.9 ± 0.6 kcal/mol
7. C=O.CC1=NC=CCC1; barrier 105.2 ± 0.7 kcal/mol, energy change +15.1 ± 0.6 kcal/mol  (loss of formaldehyde)